Calculated relative energies of isomers, kcal/mol (gas phase, no zero-point energy; best shapes found; ±0.6 kcal/mol)

C=C1CNSC=NC1=O < C=C1CN(SC=N)C1=O < C=C(C=O)/C=N/SC=N < OC1=NCC12CN2C=S < C1NC2OC3=C1CN3S2
0.0, 9.3, 12.7, 30.2, 64.7

O=C=Cc1ccon1 < O=C=C=C1C=CON1 < OC#Cc1ccon1
0.0, 28.9, 32.2